Addition, calculated (gas phase, no zero-point energy; relative to separate molecules; closed-shell steps only)

barrier, reaction energy in eV
- C/C=C/N(C)C.NO → CCC(ON)N(C)C: 1.58 ± 0.02, -0.72 ± 0.02
- C=C/C=C\S(C)(=O)=O.F → C=CCC(F)S(C)(=O)=O: 2.55 ± 0.03, -0.40 ± 0.03
- BO.C/C=C/[Si](C)(C)C → CC(BO)C[Si](C)(C)C: 0.57 ± 0.03, -1.26 ± 0.03
- C=C(C)Br.CC(=O)O → C=C(O)OC(C)(C)Br: 2.08 ± 0.02, 0.37 ± 0.02
- C=C/C=C\CC#N.C=P → C=C/C=C\C=C=NCP: 1.64 ± 0.03, 0.07 ± 0.03
- C/C=C/C(N)=O.CNC → CC(CC(N)=O)N(C)C: 1.37 ± 0.03, -0.88 ± 0.03
- C=C(C)CC(=O)O.CP(C)C → CC(CCP(C)C)CC(=O)O: 4.03 ± 0.03, -0.95 ± 0.03
- C=C(C)C(F)F.CNC → CC(CN(C)C)C(F)F: 3.68 ± 0.03, -0.87 ± 0.03
- C/C=C/c1ccccc1.S → CC(S)/C=C1/C=CC=CC1: 1.90 ± 0.03, 0.52 ± 0.03
- C/C=C/C.C=P(C)(C)C → C=P(C)(C)CC(C)CC: 1.52 ± 0.03, -0.86 ± 0.03
- BC.C=C/C=C/C(F)(F)F → CBC/C=C\CC(F)(F)F: 0.98 ± 0.03, -1.48 ± 0.03
- C=C/C=C/c1cccs1.O=CO → CC(/C=C/c1cccs1)OC=O: 1.56 ± 0.04, -0.51 ± 0.04
- BO.C=C(C)C(=O)O → CC(CBO)C(=O)O: 0.74 ± 0.02, -1.43 ± 0.02
- C=C/C=C\Cl.[SiH4] → CC([SiH3])/C=C\Cl: 2.47 ± 0.02, -1.20 ± 0.02
- C/C=C\C=O.OO → C/C=C\C(O)OO: 1.47 ± 0.01, -0.57 ± 0.01
- C=C/C=C/CO.c1c[nH]cn1 → OCC/C=C\Cc1cnc[nH]1: 1.82 ± 0.03, -1.00 ± 0.03
- C=C/C=C/[Si](C)(C)C.Cl → C[Si](C)(C)C/C=C\CCl: 1.34 ± 0.03, -0.64 ± 0.03
- C=C(C)OC(F)(F)F.CN → CNCC(C)OC(F)(F)F: 2.20 ± 0.03, -0.79 ± 0.03
- Br.C=CC=C → C=CC(C)Br: 1.31 ± 0.02, -0.83 ± 0.02
- C=C(C)F.c1ccncc1 → C=C(F)CC1C=CN=CC1: 2.29 ± 0.03, 0.43 ± 0.03
- C=C/C=C/OC.CC(=O)O → C/C=C/C(OC)OC(C)=O: 1.40 ± 0.02, -0.61 ± 0.02
- C=C/C=C/[SiH3].CC(=O)O → C=CC(C[SiH3])OC(=C)O: 2.08 ± 0.03, 0.74 ± 0.03
- C=CC=C.CBC → C=CCCB(C)C: 0.16 ± 0.02, -1.27 ± 0.02
- C#N.C=C/C=C/CC#N → N#CCC=C=CCC=N: 2.02 ± 0.03, 0.29 ± 0.03
- C=C/C=C/CC=C.NO → C=CC/C=C/C(C)NO: 2.04 ± 0.09, -0.83 ± 0.03